Calculated reaction path (gas phase, electronic energies; ±0.8 kcal/mol)

CCC(=S)C(=C=N)C(C)CC → CC/C(S)=C(/C#N)C(C)CC ([1,5] hydrogen shift)

Reactant (Å):
C -1.953 -1.609 -1.678
C -1.673 -1.664 -0.175
C -0.194 -1.833 0.083
S 0.499 -3.305 -0.160
C 0.574 -0.669 0.498
C 1.901 -0.791 0.459
N 3.098 -0.803 0.275
C -0.027 0.653 0.963
C 0.913 1.395 1.909
C -0.455 1.543 -0.215
C 0.683 1.936 -1.147
H -1.634 -2.538 -2.145
H -3.017 -1.470 -1.860
H -1.413 -0.788 -2.151
H -2.057 -0.766 0.306
H -2.189 -2.521 0.255
H 3.712 -1.172 0.994
H -0.925 0.407 1.535
H 0.454 2.328 2.234
H 1.128 0.793 2.792
H 1.860 1.639 1.430
H -0.922 2.440 0.198
H -1.227 1.030 -0.789
H 0.311 2.560 -1.959
H 1.155 1.059 -1.588
H 1.453 2.503 -0.625

Transition state (Å), 15.9 kcal/mol above it:
C -1.833 -1.799 -1.511
C -1.436 -1.711 -0.037
C 0.075 -1.684 0.107
S 0.868 -3.150 -0.114
C 0.679 -0.445 0.482
C 2.026 -0.655 0.593
N 2.965 -1.386 0.491
C -0.022 0.823 0.907
C 0.893 1.656 1.802
C -0.533 1.633 -0.294
C 0.556 2.077 -1.261
H -1.454 -2.720 -1.947
H -2.917 -1.781 -1.611
H -1.424 -0.962 -2.076
H -1.878 -0.822 0.409
H -1.817 -2.579 0.495
H 2.655 -2.408 0.696
H -0.892 0.545 1.505
H 0.396 2.579 2.096
H 1.158 1.107 2.705
H 1.818 1.922 1.289
H -1.064 2.507 0.091
H -1.269 1.035 -0.835
H 0.123 2.616 -2.103
H 1.101 1.221 -1.659
H 1.275 2.741 -0.783

Product (Å), at -22.3 kcal/mol:
C -2.019 -1.802 -1.336
C -1.529 -1.671 0.108
C -0.028 -1.617 0.201
S 0.702 -3.159 -0.208
C 0.663 -0.502 0.538
C 2.092 -0.562 0.534
N 3.251 -0.623 0.523
C 0.032 0.837 0.892
C 0.931 1.656 1.814
C -0.369 1.621 -0.367
C 0.782 1.926 -1.316
H -1.670 -2.727 -1.789
H -3.107 -1.795 -1.365
H -1.654 -0.974 -1.943
H -1.954 -0.777 0.558
H -1.884 -2.524 0.690
H 1.983 -2.802 -0.050
H -0.883 0.625 1.447
H 0.428 2.584 2.086
H 1.157 1.108 2.727
H 1.877 1.909 1.338
H -0.840 2.553 -0.047
H -1.133 1.053 -0.901
H 0.416 2.451 -2.198
H 1.271 1.012 -1.654
H 1.537 2.554 -0.847

Changing bonds at start, saddle and product (Å; atoms numbered as listed): N7-H17 1.01, 1.09, 2.59; S4-H17 4.03, 2.10, 1.34


C[C@H]1CC[C@@H](C)[C@]1(C)S → C=C1[C@@H](C)CC[C@H]1C.S (loss of hydrogen sulfide)

Reactant (Å):
C -1.090 1.702 0.869
C -1.104 0.571 -0.153
C -0.377 0.969 -1.458
C 0.507 -0.222 -1.839
C 0.896 -0.836 -0.495
C 2.051 -0.069 0.146
C -0.418 -0.756 0.317
C -0.238 -0.895 1.821
S -1.561 -2.079 -0.253
H -1.576 2.579 0.442
H -1.620 1.438 1.783
H -0.072 1.988 1.135
H -2.152 0.353 -0.372
H -1.076 1.235 -2.248
H 0.238 1.851 -1.270
H 1.377 0.074 -2.425
H -0.063 -0.943 -2.423
H 1.197 -1.880 -0.605
H 2.928 -0.127 -0.498
H 1.812 0.985 0.283
H 2.324 -0.479 1.117
H 0.371 -0.089 2.231
H -1.203 -0.890 2.323
H 0.254 -1.842 2.051
H -0.805 -3.119 0.123

Transition state (Å), 61.5 kcal/mol above it:
C -0.838 2.024 0.871
C -0.904 0.790 -0.030
C -0.281 1.003 -1.424
C 0.438 -0.311 -1.757
C 0.910 -0.825 -0.394
C 2.214 -0.141 0.063
C -0.172 -0.391 0.532
C -0.423 -0.949 1.814
S -2.112 -2.417 -0.232
H -1.345 2.854 0.381
H -1.323 1.852 1.829
H 0.195 2.322 1.054
H -1.949 0.484 -0.118
H -1.029 1.268 -2.168
H 0.433 1.828 -1.373
H 1.264 -0.173 -2.455
H -0.266 -1.028 -2.174
H 1.051 -1.904 -0.358
H 3.015 -0.415 -0.623
H 2.122 0.944 0.060
H 2.494 -0.458 1.067
H -0.897 -0.293 2.537
H -1.271 -1.690 1.424
H 0.369 -1.569 2.222
H -1.096 -3.289 -0.150

Product (Å), at 15.3 kcal/mol:
C -1.216 2.071 0.887
C -0.875 0.860 0.038
C -0.141 1.177 -1.267
C 0.457 -0.171 -1.667
C 0.968 -0.755 -0.339
C 2.418 -0.359 -0.065
C 0.029 -0.161 0.699
C 0.030 -0.480 1.994
S -2.373 -2.872 -0.229
H -1.842 2.768 0.331
H -1.754 1.790 1.791
H -0.305 2.593 1.186
H -1.806 0.343 -0.231
H -0.798 1.600 -2.027
H 0.651 1.904 -1.070
H 1.247 -0.092 -2.414
H -0.330 -0.809 -2.072
H 0.898 -1.845 -0.338
H 3.082 -0.797 -0.810
H 2.536 0.724 -0.099
H 2.736 -0.695 0.921
H -0.638 -0.003 2.699
H -1.604 -2.188 0.629
H 0.708 -1.226 2.387
H -1.480 -3.860 -0.334

Changing bonds at start, saddle and product (Å; atoms numbered as listed): C7-S9 1.84, 2.91, 3.74; C8-H23 1.09, 1.19, 2.73; S9-H23 2.86, 1.99, 1.34


CC1(C)C=NC(C#N)(CS)C1 → CC1(C)C[C@]2(C#N)CS[C@H]1N2

Reactant (Å):
C -0.077 -1.874 -1.095
C -0.629 -0.944 -0.014
C -1.981 -1.456 0.478
C 0.352 -0.848 1.127
N 0.922 0.269 1.341
C 0.458 1.232 0.319
C -0.045 2.440 0.989
N -0.511 3.385 1.467
C 1.640 1.586 -0.590
S 3.036 2.361 0.252
C -0.683 0.527 -0.469
H 0.880 -1.516 -1.477
H 0.069 -2.882 -0.705
H -0.777 -1.934 -1.929
H -1.893 -2.472 0.863
H -2.374 -0.821 1.270
H -2.700 -1.468 -0.342
H 0.589 -1.704 1.752
H 1.958 0.674 -1.095
H 1.312 2.300 -1.344
H 3.158 1.418 1.192
H -0.534 0.632 -1.542
H -1.641 0.975 -0.217

Transition state (Å), 34.8 kcal/mol above it:
C 0.437 -1.711 -0.979
C -0.406 -0.959 0.063
C -1.576 -1.823 0.527
C 0.486 -0.585 1.194
N 0.660 0.677 1.329
C 0.156 1.431 0.166
C -0.507 2.655 0.623
N -1.041 3.627 0.951
C 1.414 1.768 -0.734
S 2.926 0.943 -0.177
C -0.850 0.432 -0.441
H 1.285 -1.107 -1.300
H 0.819 -2.643 -0.565
H -0.201 -1.952 -1.831
H -1.224 -2.775 0.923
H -2.165 -1.320 1.294
H -2.227 -2.033 -0.321
H 1.010 -1.278 1.839
H 1.153 1.496 -1.759
H 1.544 2.848 -0.702
H 1.536 1.035 1.743
H -0.844 0.498 -1.526
H -1.856 0.655 -0.084

Product (Å), at -9.4 kcal/mol:
C 0.329 -1.842 -1.202
C -0.187 -0.943 -0.088
C -1.233 -1.702 0.727
C 0.903 -0.419 0.867
N 0.240 0.731 1.456
C -0.009 1.466 0.210
C -0.768 2.697 0.425
N -1.350 3.688 0.561
C 1.364 1.765 -0.440
S 2.349 0.278 -0.062
C -0.767 0.402 -0.612
H 1.011 -1.316 -1.865
H 0.858 -2.702 -0.787
H -0.509 -2.219 -1.788
H -0.823 -2.645 1.092
H -1.569 -1.112 1.578
H -2.097 -1.932 0.102
H 1.258 -1.138 1.599
H 1.267 1.914 -1.513
H 1.828 2.641 0.006
H 0.867 1.248 2.064
H -0.600 0.545 -1.679
H -1.834 0.470 -0.416

Bond lengths, start to saddle to product (Å; atoms in order): S10-H21 1.34, 2.37, 2.77; C4-S10 4.27, 3.19, 1.85; N5-H21 2.52, 1.03, 1.02